Isomers by computed energy, kJ/mol (gas phase, no zero-point energy; best shapes found; from a machine-learned potential, ±2 kJ/mol)

isomer,energy
C/N=C1\CCC(N)C1,0
CC(N)CC1=NCC1,71
C=NC(=C)CC(C)N,72
C=N[C@]1(C)C[C@H](C)N1,82
C/N=C1/C[C@H]1[C@@H](C)N,152

isomer,energy
C#C/P=C(/C)NCO,0
C#CP/C(C)=N\CO,43
C#CPC1(C)NCO1,98